Calculated reactions, lowest barriers found (gas phase, electronic energies; reactants and products apart)

C=P.ClCCBr
  CP.Cl/C=C/Br   barrier 163 ± 2 kJ/mol; reaction energy 11 ± 2 kJ/mol
  CPC(Br)CCl   barrier 195 ± 9 kJ/mol; reaction energy -116 ± 2 kJ/mol
  ClCPCCBr   barrier 263 ± 9 kJ/mol; reaction energy -110 ± 2 kJ/mol
  PCC(Br)CCl   barrier 274 ± 2 kJ/mol; reaction energy -108 ± 2 kJ/mol
  CPC(Cl)CBr   barrier 293 ± 2 kJ/mol; reaction energy -115 ± 2 kJ/mol

* * *

C=P.CS(=O)(=O)CBr
  CPOS(C)(=O)=CBr   barrier 151 ± 2 kJ/mol; reaction energy 41 ± 2 kJ/mol
  CS1(=O)(Br)CCPO1   barrier 154 ± 2 kJ/mol; reaction energy -50 ± 3 kJ/mol
  C=S(=O)(CBr)OPC   barrier 168 ± 2 kJ/mol; reaction energy 48 ± 2 kJ/mol
  CS1(=O)(CBr)CPO1   barrier 196 ± 2 kJ/mol; reaction energy 72 ± 2 kJ/mol
  CS(=O)(=CBr)OCP   barrier 228 ± 2 kJ/mol; reaction energy 143 ± 2 kJ/mol
  C=S(=O)(CBr)OCP   barrier 239 ± 2 kJ/mol; reaction energy 136 ± 2 kJ/mol

* * *

C=NC(C)C.C[C@@H]1CN[C@H]1N
  CC(C)NCN1C[C@@H](C)[C@@H]1N   barrier 180 ± 3 kJ/mol; reaction energy -68 ± 3 kJ/mol

* * *

C#[N+][O-].OCCCBr
  O/N=C\OCCCBr   barrier 108 ± 2 kJ/mol; reaction energy -114 ± 2 kJ/mol
  OCCCO/N=C\Br   barrier 192 ± 3 kJ/mol; reaction energy -100 ± 2 kJ/mol
  OCC(/C=N\O)CBr   barrier 201 ± 2 kJ/mol; reaction energy -135 ± 2 kJ/mol
  O/N=C\C(O)CCBr   barrier 234 ± 2 kJ/mol; reaction energy -141 ± 2 kJ/mol

* * *

C=C1C(=O)C1(C)PC
  C=C1C(=O)[PH](C)=C1C   barrier 62 ± 2 kJ/mol; reaction energy -16 ± 2 kJ/mol
  C=P.CC1=C(C)C1=O   barrier 177 ± 3 kJ/mol; reaction energy 72 ± 2 kJ/mol

* * *

CCC(/C=C\Cl)=C/C=O
  CCC1=CC(Cl)OC=C1   barrier 99 ± 3 kJ/mol; reaction energy -42 ± 3 kJ/mol
  CCC(=C=CCl)/C=C\O   barrier 143 ± 3 kJ/mol; reaction energy 74 ± 3 kJ/mol
  CC/C(C=C=O)=C/CCl   barrier 155 ± 3 kJ/mol; reaction energy -2 ± 3 kJ/mol
  CCC1=C[C@@H](Cl)[C@@H]1C=O   barrier 208 ± 3 kJ/mol; reaction energy 30 ± 3 kJ/mol
  CCC1=C[C@@H](Cl)[C@H]2O[C@@H]12   barrier 222 ± 9 kJ/mol; reaction energy 29 ± 3 kJ/mol
  CCC1=CC(Cl)C(=O)C1   barrier 229 ± 9 kJ/mol; reaction energy -88 ± 3 kJ/mol

* * *

C/N=C1/CCN(C)C1(N)O
  C/N=C1/CCN(C)C1=N.O   barrier 148 ± 3 kJ/mol; reaction energy 15 ± 3 kJ/mol
  C/N=C(/CCNC)C(N)=O   barrier 153 ± 3 kJ/mol; reaction energy -27 ± 3 kJ/mol
  C/N=C(/CCNC)C(=N)O   barrier 198 ± 3 kJ/mol; reaction energy 27 ± 3 kJ/mol

* * *

CNC1=C(F)C(C)SC=C1
  C/C=C(F)/C(=C\C=S)NC   barrier 98 ± 3 kJ/mol; reaction energy 46 ± 3 kJ/mol
  C/C=C(F)\C(=C/C=S)NC   barrier 113 ± 3 kJ/mol; reaction energy 52 ± 3 kJ/mol
  CNC1=CCSC(C)=C1F   barrier 211 ± 3 kJ/mol; reaction energy -6 ± 3 kJ/mol
  CNC1=CCS[C@@H]2C[C@]12F   barrier 285 ± 9 kJ/mol; reaction energy 52 ± 3 kJ/mol